Easiest reactions found, calculated (electronic energies, gas phase; products apart; from a machine-learned potential, ±0.8 kcal/mol)

{
  "reactant": "CC[C@](Cl)(OC)[C@](O)(F)NO",
  "reactions_kcal_mol": [
    {
      "product": "CCC(Cl)(OC)C(=O)NO.F",
      "barrier": 33.0,
      "reaction_energy": -2.4,
      "type": "loss of hydrogen fluoride"
    },
    {
      "product": "C/C=C(\\OC)C(O)(F)NO.Cl",
      "barrier": 33.3,
      "reaction_energy": 19.9,
      "type": "loss of hydrogen chloride"
    },
    {
      "product": "CO[C@](C)(CCl)[C@](O)(F)NO",
      "barrier": 66.9,
      "reaction_energy": 1.2
    },
    {
      "product": "CCC(Cl)(OC)/C(F)=N/O.O",
      "barrier": 67.5,
      "reaction_energy": 13.2,
      "type": "loss of water"
    },
    {
      "product": "CCC(Cl)(OC)/C(F)=N\\O.O",
      "barrier": 73.2,
      "reaction_energy": 16.9,
      "type": "loss of water"
    },
    {
      "product": "C/C=C(\\Cl)C(O)(F)NO.CO",
      "barrier": 76.5,
      "reaction_energy": 17.8,
      "type": "loss of methanol"
    },
    {
      "product": "CCC(Cl)OC.O/N=C(\\O)F",
      "barrier": 100.5,
      "reaction_energy": 11.6
    }
  ]
}